Calculated reaction energies (gas phase, no zero-point energy; products apart; machine-learned potential, ±0.8 kcal/mol)

Reactions of C=C(/C(N)=C\C)C(C)(C)OC
* COC(C)(C)C1=C(N)C(C)C1, ΔE -0.7 kcal/mol
* C=C(C(=N)CC)C(C)(C)OC, ΔE -4.6 kcal/mol
* C=CC(C)(C)OC.CC#CN, ΔE 39.9 kcal/mol